Computed reactions and their energies (gas phase, no zero-point energy; reactants and products apart; closed-shell steps only; ±0.6 kcal/mol)

From CN(C)C.COCOCCN

| product | reaction energy (kcal/mol) |
|---|---|
| CCN.COCOCN(C)C | -3.9 |

* * *

From COC/C=C\C(C=O)[N+](=O)[O-]

| product | reaction energy (kcal/mol) |
|---|---|
| COCC(/C=C/C=O)ON=O | -4.6 |
| COC/C=C\C(C=O)ON=O | 1.2 |

* * *

From C/C(CS)=N\CC=N

| product | reaction energy (kcal/mol) |
|---|---|
| CC1(CS)N=CCN1 | -12.8 |

* * *

From C=CCOCOC.Oc1ccccc1

| product | reaction energy (kcal/mol) |
|---|---|
| COCOC[C@@H]1C[C@@H]2C=C[C@H]1C=C2O | 2.2 |

* * *

From COCOCC(C)=O.F

| product | reaction energy (kcal/mol) |
|---|---|
| COCOCC(C)(O)F | -13.0 |
| CC(=O)CO.COCF | -0.7 |
| C.COCOCC(=O)F | -3.7 |
| CC(=O)CF.COCO | 3.2 |

* * *

From C=COC.COCOCP(C)C

| product | reaction energy (kcal/mol) |
|---|---|
| C=CO.CCOCOCP(C)C | -9.7 |

* * *

From COC/C=C/C(C=O)S(C)(=O)=O

| product | reaction energy (kcal/mol) |
|---|---|
| C=CCC(C=O)S(C)(=O)=O.C=O | 10.0 |
| COC/C=C/C(C=O)=S(C)(=O)O | 31.3 |
| C=S1(=O)OC(O)C1/C=C/COC | 51.1 |
| COCC/C=C(/C=O)S(C)(=O)=O | -0.7 |
| C=S(=O)(O)C(C=O)/C=C/COC | 47.0 |
| CO/C=C/[C@@H]1[C@@H](O)[C@H]1S(C)(=O)=O | 8.4 |

* * *

From C#[N+][O-].CCOCOC

| product | reaction energy (kcal/mol) |
|---|---|
| CCOC[O+](C)/C=N\[O-] | 32.3 |
| COCOCC/C=N\O | -30.1 |
| COCOC(C)/C=N\O | -31.4 |
| CCO/N=C\OCOC | -26.1 |
| [CH]N(O)CCOCOC | 12.5 |